Computed reactions and barriers (electronic energies, gas phase; products apart; ±1.5 kJ/mol)

reactant: C/[CH:1]=C/[CH:2](C=O)[O:3]C=[CH2:4]
product: C[CH:1](/C=[CH:2]/C=O)[CH2:4]C=[O:3]
bonds: broken C2–O3; formed C1–C4
barrier: 134 kJ/mol
reaction energy: -85 kJ/mol

reactant: C/C=C/[CH:1](C=[O:4])[O:2]C=[CH2:3]
product: C/C=C/[CH:1]=C/[O:4][CH2:3]C=[O:2]
bonds: broken C1–O2; formed C3–O4
barrier: 170 kJ/mol
reaction energy: -14 kJ/mol

reactant: C=[CH:4][O:3][CH:2](C=O)/C=[CH:1]/C
product: C=[C:4]=[O:3].C[CH2:1]/C=[CH:2]/C=O
bonds: broken C2–O3, C4–H5; formed C1–H5
barrier: 201 kJ/mol
reaction energy: 1 kJ/mol

reactant: C=COC(/[CH:1]=C/[CH3:2])[CH:3]=[O:4]
product: C=CO[C@H]1[C@@H:1](C=[CH2:2])[C@@H:3]1[OH:4]
bonds: broken C2–H5; formed C1–C3, O4–H5
barrier: 292 kJ/mol
reaction energy: 77 kJ/mol

reactant: C=C/[CH:1]=C\[CH2:2][O:3]C=[CH2:4]
product: C=C[CH:1](C=[CH2:2])[CH2:4]C=[O:3]
bonds: broken C2–O3; formed C1–C4
barrier: 138 kJ/mol
reaction energy: -53 kJ/mol

reactant: C=CO[CH2:1]/C=C\C=[CH2:2]
product: C=CO/[CH:1]=C\C=C/[CH3:2]
bonds: broken C1–H3; formed C2–H3
barrier: 171 kJ/mol
reaction energy: -16 kJ/mol

reactant: C=C/[CH:1]=C\[CH2:2][O:3][CH:4]=C
product: C=C[CH2:1]C=[CH2:2].C=[C:4]=[O:3]
bonds: broken C2–O3, C4–H5; formed C1–H5
barrier: 227 kJ/mol
reaction energy: 35 kJ/mol

reactant: C=C/C=[CH:1]\[CH2:2][O:3]C=[CH2:4]
product: C(=[O:3])[CH3:4].C=CC=[C:1]=[CH2:2]
bonds: broken C1–H5, C2–O3; formed C4–H5
barrier: 242 kJ/mol
reaction energy: 67 kJ/mol